Calculated reactions, lowest barriers found (electronic energies, gas phase; relative to separate molecules; products apart, ions in contact; closed-shell steps only; machine-learned potential)

reaction, reaction energy, barrier (kcal/mol)
C[C@H](O[C@](C)(O)F)N(C)C>>CC(=O)OC(C)N(C)C.F  1.9 ± 0.7  31.3 ± 0.7
C[C@H](O[C@](C)(O)F)N(C)C>>CC(=O)F.CC(O)N(C)C  10.6 ± 0.7  49.8 ± 0.7
C[C@H](O[C@](C)(O)F)N(C)C>>C=C(F)OC(C)N(C)C.O  32.3 ± 0.7  80.1 ± 0.7
C[C@H](O[C@](C)(O)F)N(C)C>>C.CC(OC(=O)F)N(C)C  3.6 ± 0.7  88.2 ± 0.7
C#CCSC#N.C#CP(N)CN>>C=C(C=C=CSC#N)P(N)CN  -39.9 ± 0.8  32.8 ± 0.9
CC/C(=N\C(C)N)OC>>C/C=C(/N=C/C)OC.N  26.2 ± 0.6  57.5 ± 0.6
CC/C(=N\C(C)N)OC>>C.C/C=C(/N=C/N)OC  20.5 ± 0.6  71.0 ± 0.6
CC/C(=N\C(C)N)OC>>C.CC/C(=N\C=N)OC  13.0 ± 0.6  78.6 ± 2.1
CC/C(=N\C(C)N)OC>>C=C/N=C(\CC)OC.N  16.7 ± 0.6  80.5 ± 0.7
NC1(Cl)CSNC(=O)O1>>Cl.N=C1CSNC(=O)O1  9.0 ± 0.6  21.6 ± 0.6
NC1(Cl)CSNC(=O)O1>>N=C(Cl)CSNC(=O)O  -5.4 ± 0.6  27.4 ± 0.6
NC1(Cl)CSNC(=O)O1>>NC(=O)CSNC(=O)Cl  -15.2 ± 0.6  32.0 ± 0.7
NC1(Cl)CSNC(=O)O1>>NC1(Cl)CSN=C(O)O1  5.9 ± 0.6  44.3 ± 0.6
NC(=S)C1(Cl)CC1>>N=C(S)C1(Cl)CC1  14.0 ± 0.5  39.6 ± 0.5
NC(=S)C1(Cl)CC1>>Cl.N=C1SC12CC2  42.6 ± 0.5  45.6 ± 0.5
NC(=S)C1(Cl)CC1>>C=C/C(Cl)=C(/N)S  6.3 ± 0.5  55.6 ± 2.1
NC(=S)C1(Cl)CC1>>C=C(CCl)C(N)=S  -4.8 ± 0.5  57.7 ± 2.1
NC(=S)C1(Cl)CC1>>Cl.N=C(S)C1=CC1  54.6 ± 0.5  70.5 ± 0.5
NC(=S)C1(Cl)CC1>>ClC1CC1.N=C=S  21.0 ± 0.5  97.5 ± 0.5
CC(C)(C)/[O+]=C(\F)CS>>CC(C)C/[O+]=C(\F)CS  8.3 ± 0.6  24.6 ± 0.6
CC(C)(C)/[O+]=C(\F)CS>>CC(C)(C)[OH+]C1(F)CS1  25.0 ± 0.6  47.6 ± 0.6
CC(C)(C)/[O+]=C(\F)CS>>CC(C)(C)OC1=[S+]C1.F  12.0 ± 0.6  55.3 ± 0.7
CC(C)(C)/[O+]=C(\F)CS>>CC1(C)C[O+]1C(F)CS  27.2 ± 0.6  68.4 ± 0.8
CC(C)(C)/[O+]=C(\F)CS>>CC1(C)CC(CS)=[O+]1.F  5.0 ± 0.6  78.0 ± 0.7
C/C(N)=N/[C@H]1O[C@H]1P>>CC(=N)/N=C\C(O)P  -4.2 ± 0.6  17.1 ± 0.6
C/C(N)=N/[C@H]1O[C@H]1P>>C/C(N)=N/C(O)C=P  -12.0 ± 0.6  47.2 ± 0.6
C/C(N)=N/[C@H]1O[C@H]1P>>C=C(N)N[C@H]1O[C@H]1P  14.1 ± 0.6  67.5 ± 0.6
C=CBC(P)S.FC1=NN2CC12>>C=CB[C@H](S)PN1[C@@H](F)[C@@H]2CN21  -31.5 ± 0.8  63.3 ± 0.8